Computed reactions, easiest found (gas phase, no zero-point energy; products apart; closed-shell steps only)

{"reactant": "C=CCNC=C", "reactions_kcal_mol": [{"product": "C=CCCC=N", "barrier": 36, "reaction_energy": -7, "error": 1, "type": "[3,3] sigmatropic shift"}, {"product": "C=C=N.C=CC", "barrier": 64, "reaction_energy": 20, "error": 1, "type": "loss of propene"}, {"product": "C=CC/N=C/C", "barrier": 64, "reaction_energy": -4, "error": 1, "type": "[1,3] hydrogen shift"}, {"product": "C=C=C.CC=N", "barrier": 68, "reaction_energy": 26, "error": 1}]}

---

{"reactant": "C=CC(N/C=C/CC(C)=O)OC(F)(F)F", "reactions_kcal_mol": [{"product": "C=C=CN/C=C/CC(C)=O.OC(F)(F)F", "barrier": 39, "reaction_energy": 29, "error": 1}, {"product": "CC(=O)CC(C=N)C/C=C\\OC(F)(F)F", "barrier": 54, "reaction_energy": -6, "error": 1, "type": "[3,3] sigmatropic shift"}, {"product": "C=C[C@@H](N[C@H]1CC=C(C)O1)OC(F)(F)F", "barrier": 63, "reaction_energy": -1, "error": 1}, {"product": "C=CC(/N=C/CCC(C)=O)OC(F)(F)F", "barrier": 68, "reaction_energy": -4, "error": 1, "type": "[1,3] hydrogen shift"}]}

---

{"reactant": "C=CCN/C=C/N", "reactions_kcal_mol": [{"product": "C=CCC(N)C=N", "barrier": 40, "reaction_energy": -8, "error": 1, "type": "[3,3] sigmatropic shift"}, {"product": "C[C@@H]1CN=C[C@@H]1N", "barrier": 67, "reaction_energy": -24, "error": 1}, {"product": "N=CC(N)C1CC1", "barrier": 70, "reaction_energy": -4, "error": 1}]}

---

{"reactant": "C=CCN/C=C/C", "reactions_kcal_mol": [{"product": "C=CCC(C)C=N", "barrier": 34, "reaction_energy": -8, "error": 1, "type": "[3,3] sigmatropic shift"}, {"product": "C=CC/N=C/CC", "barrier": 66, "reaction_energy": -3, "error": 1, "type": "[1,3] hydrogen shift"}, {"product": "C=C=C.CCC=N", "barrier": 67, "reaction_energy": 27, "error": 1}, {"product": "C[C@@H]1C=NC[C@@H]1C", "barrier": 71, "reaction_energy": -23, "error": 1}, {"product": "CC1CC=CNC1", "barrier": 71, "reaction_energy": -23, "error": 1}, {"product": "[CH2-]/C=C\\[NH2+]/C=C/C", "barrier": 79, "reaction_energy": 54, "error": 1, "type": "[1,2] hydrogen shift"}, {"product": "CC1=CNCC1C", "barrier": 94, "reaction_energy": -19, "error": 1}]}

---

{"reactant": "C=CCN/C=C/c1ccc(F)cc1", "reactions_kcal_mol": [{"product": "C=CCC(C=N)c1ccc(F)cc1", "barrier": 39, "reaction_energy": -3, "error": 1, "type": "[3,3] sigmatropic shift"}, {"product": "C[C@@H]1CN=C[C@@H]1c1ccc(F)cc1", "barrier": 70, "reaction_energy": -21, "error": 1}]}

---

{"reactant": "C=CC(CC)N/C=C/B(O)O", "reactions_kcal_mol": [{"product": "CC/C=C\\CC(C=N)B(O)O", "barrier": 47, "reaction_energy": 5, "error": 1, "type": "[3,3] sigmatropic shift"}, {"product": "C/C=C\\N/C=C/B(O)O.C=C", "barrier": 59, "reaction_energy": 21, "error": 1, "type": "loss of ethylene"}, {"product": "C/C=C/CC.N=C=CB(O)O", "barrier": 63, "reaction_energy": 21, "error": 1}, {"product": "CC[C@@H]1CC[C@H](B(O)O)C=N1", "barrier": 64, "reaction_energy": -16, "error": 1}, {"product": "C=C[C@@H]1NC[C@@H](B(O)O)[C@@H]1C", "barrier": 113, "reaction_energy": -3, "error": 1}]}

---

{"reactant": "C=CC(N/C=C/CC(C)=O)NC(C)=O", "reactions_kcal_mol": [{"product": "C=C1NC(N/C=C/CC(C)=O)CCO1", "barrier": 84, "reaction_energy": 14, "error": 1}]}

---

{"reactant": "C=CCN/C=C\\CF", "reactions_kcal_mol": [{"product": "C=C/C=N/CC=C.F", "barrier": 26, "reaction_energy": 7, "error": 1, "type": "loss of hydrogen fluoride"}, {"product": "C=[C-]C[NH2+]/C=C\\CF", "barrier": 78, "reaction_energy": 77, "error": 1, "type": "[1,3] hydrogen shift"}, {"product": "FCCC1C=CCN1", "barrier": 80, "reaction_energy": -13, "error": 1}]}

---

{"reactant": "C=CC(CO)N/C=C/C(C)=O", "reactions_kcal_mol": [{"product": "CC(=O)C(C=N)C/C=C/CO", "barrier": 36, "reaction_energy": 1, "error": 1, "type": "[3,3] sigmatropic shift"}, {"product": "C=C=CCO.CC(=O)CC=N", "barrier": 70, "reaction_energy": 36, "error": 1}]}

---

{"reactant": "C=CC(O)N/C=C\\CC(C)=O", "reactions_kcal_mol": [{"product": "C=CC=O.CC(=O)CCC=N", "barrier": 45, "reaction_energy": 7, "error": 1}, {"product": "C=C/C=N/C=C\\CC(C)=O.O", "barrier": 58, "reaction_energy": 6, "error": 1, "type": "loss of water"}, {"product": "C=C[C@@H](O)N1C=CC[C@@]1(C)O", "barrier": 59, "reaction_energy": -3, "error": 1}, {"product": "C=CCO.CC(=O)/C=C\\C=N", "barrier": 68, "reaction_energy": 22, "error": 2}, {"product": "C=CC(=N)O.C=CCC(C)=O", "barrier": 77, "reaction_energy": 5, "error": 1}, {"product": "C=C=O.C=CCNC(O)C=C", "barrier": 79, "reaction_energy": 34, "error": 1, "type": "loss of ketene"}, {"product": "C=CC(N/C=C\\C)OC(C)=O", "barrier": 82, "reaction_energy": -10, "error": 1}]}

---

{"reactant": "C=CNC(C=C)C=C", "reactions_kcal_mol": [{"product": "C=C/C=C/CCC=N", "barrier": 32, "reaction_energy": -12, "error": 1, "type": "[3,3] sigmatropic shift"}, {"product": "C=C/C=C/C.C=C=N", "barrier": 62, "reaction_energy": 14, "error": 1}, {"product": "C#C.C=CN/C=C/C", "barrier": 67, "reaction_energy": 32, "error": 1, "type": "loss of acetylene"}, {"product": "C=C[C@@H]1N=CC[C@@H]1C", "barrier": 71, "reaction_energy": -25, "error": 1}, {"product": "C=C[C@@H]1N=CC[C@H]1C", "barrier": 74, "reaction_energy": -26, "error": 1}]}

---

{"reactant": "C=CC(CC)N/C=C/OC(C)=O", "reactions_kcal_mol": [{"product": "CC/C=C\\CC(C=N)OC(C)=O", "barrier": 44, "reaction_energy": -10, "error": 1, "type": "[3,3] sigmatropic shift"}]}